Computed reactions and barriers (electronic energies, gas phase; products apart; closed-shell steps only; machine-learned potential, ±0.6 kcal/mol)

CC(CC[OH:1])[CH:2](F)[F:3] → C[C@H]1CC[O:1][C@H:2]1F.[FH:3] (loss of hydrogen fluoride): broken O1–H4, C2–F3; formed O1–C2, F3–H4; activation energy 64 kcal/mol, ΔE 1 kcal/mol

C[CH:1](CCO)[CH:2](F)[F:3] → C/[C:1](CCO)=[CH:2]\F.[FH:3] (loss of hydrogen fluoride): broken C1–H4, C2–F3; formed F3–H4; activation energy 69 kcal/mol, ΔE 19 kcal/mol

CC(C(F)F)[CH2:1][CH2:2][OH:3] → CC(C(F)F)[CH:1]=[CH2:2].[OH2:3] (loss of water): broken C1–H4, C2–O3; formed O3–H4; activation energy 71 kcal/mol, ΔE 12 kcal/mol

CC(C(F)F)[CH2:1][CH2:2][OH:3] → CC(C(F)F)[CH3:1].[CH2:2]=[O:3] (loss of formaldehyde): broken C1–C2, O3–H4; formed C1–H4; activation energy 95 kcal/mol, ΔE 17 kcal/mol

OCC[CH:2]([CH3:1])[CH:3](F)[F:4] → OCC[C@H:2]([C@H:3](F)[CH3:1])[F:4] (rearrangement): broken C1–C2, C3–F4; formed C1–C3, C2–F4; activation energy 96 kcal/mol, ΔE 4 kcal/mol

FC(F)[CH:2]([CH3:1])[CH2:3][CH2:4][OH:5] → FC(F)[CH:2]=[CH2:3].[CH2:4]=[O:5].[CH4:1] (fragmentation): broken C1–C2, C3–C4, O5–H6; formed C1–H6; activation energy 102 kcal/mol, ΔE 43 kcal/mol


CN1CC[C@@H:1]([C@@H:2](S)[F:3])[SiH2:4]1 → CN(CC/[CH:1]=[CH:2]\S)[SiH2:4][F:3] (rearrangement): broken C1–Si4, C2–F3; formed F3–Si4; activation energy 26 kcal/mol, ΔE -33 kcal/mol

CN1CC[C@@H]([C@H:1]([F:2])[SH:3])[SiH2]1 → CN1CCC([CH:1]=[S:3])[SiH2]1.[FH:2] (loss of hydrogen fluoride): broken C1–F2, S3–H4; formed F2–H4; activation energy 44 kcal/mol, ΔE 11 kcal/mol

CN1CC[C@@H:1]([C@@H:2](S)[F:3])[SiH2]1 → CN1CC/[C:1](=[CH:2]/S)[SiH2]1.[FH:3] (loss of hydrogen fluoride): broken C1–H4, C2–F3; formed F3–H4; activation energy 57 kcal/mol, ΔE 13 kcal/mol

CN1CC[C@@H:1]([C@H:2](F)[SH:3])[SiH2]1 → CN1CC[CH2:1][SiH2]1.F[CH:2]=[S:3] (fragmentation): broken C1–C2, S3–H4; formed C1–H4; activation energy 82 kcal/mol, ΔE 22 kcal/mol


N#COC1=C[N:1](O)[O:2]1 → N#COC(/C=[N:1]/O)=[O:2] (ring opening): broken N1–O2; activation energy 1 kcal/mol, ΔE -75 kcal/mol